Isomers by computed energy, kJ/mol (gas phase, no zero-point energy; best shapes found; from a machine-learned potential, ±2 kJ/mol)

CC(C)=C(Br)C(O)([SiH3])CN < CC(C)[C@]1(Br)O[C@]1([SiH3])CN < CC(C)=C(Br)C([OH2+])([SiH2-])CN
0, 27, 249

C=Cc1cc(C)coc1=O < C=CC1=CC(=C)COC1=O < C=C=C1C=C(C)COC1=O < C#CC1=CC(C)COC1=O < C#CC1=C(O)OCC(C)=C1 < C=C=C(C=O)/C=C(/C)C=O
0, 47, 101, 116, 168, 175

CCC(O)(F)CNS < CC(F)(CO)CNS < CC(CO)(CF)NS
0, 26, 44

CCC(=O)CCNC < C/C=C(\CCN)OC < CCC1(OC)CCN1
0, 64, 82

CO/C=C(/S)B1OCC(N)O1 < COCC(=S)B1OCC(N)O1 < NC1COB(COCC=S)O1 < COCC(=S)B(O)OCC=N < COCC(=S)B(OC)OC=N < COCC(=S)BOC(N)C=O
0, 1, 18, 44, 57, 208

OCC(F)C1=CCCC1 < F[C@H]1CO[C@@H]2CCC[C@@H]12 < F[C@H]1CO[C@H]2CCC[C@H]12
0, 11, 16

N=C=CCC(O)Cl < NC#CCC(O)Cl < N[C]/C=C/C(O)Cl
0, 43, 118

C[Si@@]1(F)[C@@H](N)C=C[C@H]1O < C[Si@@]1(F)[C@H]2N[C@H]2C[C@H]1O < C[Si@@]1(F)[C@@H](N)C[C@H]2O[C@H]21
0, 17, 25

C[C@H]1C[C@@H]2S[C@H]12 < CC1CC=C1S < CC1=CC(S)C1 < CC1C=C(S)C1 < C[C@H]1C=C[C@@H]1S
0, 5, 6, 7, 17

NCC(F)=C=CSN < NCC(C#CF)SN < N=S1/C(=C/F)C1CN
0, 72, 125